Isomers, calculated energies in kcal/mol (gas phase, electronic energies; best shapes found; machine-learned potential)

CSC(=S)C(=O)F  0.0
OC1(F)CSC1=S  8.8 ± 0.5
CSC1(F)SC1=O  25.6 ± 0.5
CSC1(F)OC1=S  39.0 ± 0.5
C=[S+]/C([S-])=C(\O)F  61.9 ± 2.1

N[Si]1(O)C=CCO1  0.0
C=CCO[Si](N)=O  32.2 ± 0.5
C=CCO[Si](=N)O  50.1 ± 0.5

CC/C=C(/C)C(N)F  0.0
C[C@@H](C1CC1)[C@H](N)F  5.5 ± 0.6
CCC[C@@]1(C)N[C@@H]1F  15.0 ± 0.6

C/C=N/COC(=O)NS  0.0
C=NC(C)OC(=O)NS  0.9 ± 0.6
C=NC(C)O/C(O)=N\S  17.1 ± 0.6